[R]NC(=O)N[Si](C)(C)C ([1,3] hydrogen shift): computed barriers against R (gas phase, electronic energies; lowest routes found; from a machine-learned potential, ±0.6 kcal/mol)

R = methylthio: CSNC(=O)N[Si](C)(C)C → CS/N=C(/O)N[Si](C)(C)C

barrier, reaction energy (kcal/mol)
R = bromo, 37.0, 4.4
R = methylthio, 39.0, 11.1
R = chloro, 40.5, 6.9
R = methyl, 45.5, 15.5
R = H, 46.4, 15.6